Computed reactions and barriers (gas phase, no zero-point energy; relative to separate molecules; closed-shell steps only)

reactant: C[C@H]1[C@H]2C[SiH2]C(F)=C2[O:3][C@@H:2]1[CH3:1]
product: C[C@@H]([C@H]1C[SiH2]C(F)=C1[OH:3])[CH:2]=[CH2:1]
bonds: broken C1–H4, C2–O3; formed O3–H4
barrier: 62.6 ± 0.8 kcal/mol
reaction energy: 8.5 ± 0.8 kcal/mol

reactant: C[C@H:1]1[O:2]C2=C(F)[SiH2]C[C@@H]2[C@@H:3]1C
product: C/[CH:1]=[C:3](\C)C1C[SiH2]C(F)=C1[OH:2]
bonds: broken C1–O2, C3–H4; formed O2–H4
barrier: 75.5 ± 0.8 kcal/mol
reaction energy: 6.2 ± 0.8 kcal/mol

reactant: C[C@H]1[C@H]2C[SiH2]C(F)=[C:4]2[O:3][C@@H:2]1[CH3:1]
product: C[C@@H]([C@H]1C[SiH2]C(F)=[C:4]1[CH3:1])[CH:2]=[O:3]
bonds: broken C1–C2, O3–C4; formed C1–C4
barrier: 124.8 ± 2.1 kcal/mol
reaction energy: 1.8 ± 0.8 kcal/mol

---

reactant: C[C@@H]1CC2=[CH:3][C@](C)([CH:2]=[CH2:1])C[C@H:4]21
product: C[C@@H]1CC2=[C:4]1C[C@@]1(C)[C@@H:2]([CH3:1])[C@@H:3]21
bonds: broken C4–H5; formed C1–H5, C2–C3
barrier: 63.3 ± 2.1 kcal/mol
reaction energy: 6.8 ± 0.4 kcal/mol

---

reactant: F/C(Cl)=N\[CH:4]=[CH2:3].OC(F)C(=[O:1])[SH:2]
product: O[C@@H](F)C([O:1][C@H:4](/N=C(\F)Cl)[CH3:3])=[S:2]
bonds: broken S2–H5; formed O1–C4, H5–C3
barrier: 27.3 ± 0.8 kcal/mol
reaction energy: -14.9 ± 0.8 kcal/mol

reactant: F/[C:3](Cl)=N\C=[CH2:2].O=C(C(O)F)[SH:1]
product: O=C([C@@H](O)F)[S:1][C@:3](F)(Cl)/N=C/[CH3:2]
bonds: broken S1–H4; formed S1–C3, H4–C2
barrier: 42.9 ± 0.9 kcal/mol
reaction energy: -18.1 ± 0.8 kcal/mol

reactant: F/C(Cl)=N\[CH:4]=[CH2:3].O[CH:2](F)C(S)=[O:1]
product: O/[C:2](F)=C(\S)[O:1][CH:4](/N=C(\F)Cl)[CH3:3]
bonds: broken C2–H5; formed O1–C4, H5–C3
barrier: 45.9 ± 0.8 kcal/mol
reaction energy: 1.1 ± 0.8 kcal/mol